Computed reactions, easiest found (electronic energies, gas phase; reactants and products apart)

{
 "reactant": "N#CC(O)CF.NCN(O)C=O",
 "reactions_kcal_mol": [
  {
   "product": "N=C(ON(C=O)CN)C(O)CF",
   "reaction_energy": -9.9,
   "barrier": 50.5,
   "error": 0.8,
   "type": "addition"
  }
 ]
}


{
 "reactant": "S=C1NCC=NO1",
 "reactions_kcal_mol": [
  {
   "product": "SC1=NCC=NO1",
   "reaction_energy": 5.6,
   "barrier": 35.3,
   "error": 0.5,
   "type": "[1,3] hydrogen shift"
  },
  {
   "product": "C=CN=O.N=C=S",
   "reaction_energy": 34.6,
   "barrier": 61.7,
   "error": 2.1,
   "type": "retro-[4+2] cycloaddition"
  },
  {
   "product": "N=C1CNC(=S)O1",
   "reaction_energy": -42.8,
   "barrier": 62.9,
   "error": 0.5
  },
  {
   "product": "O=NC1CNC1=S",
   "reaction_energy": 29.6,
   "barrier": 69.0,
   "error": 2.1,
   "type": "[1,3] shift of a group"
  },
  {
   "product": "C=CN1OC(=N)S1",
   "reaction_energy": 36.7,
   "barrier": 71.0,
   "error": 2.1,
   "type": "[3,3] sigmatropic shift"
  },
  {
   "product": "O=NCCN=C=S",
   "reaction_energy": 17.6,
   "barrier": 80.4,
   "error": 0.5
  }
 ]
}